Lowest calculated barriers found (electronic energies, gas phase; reactants and products apart; closed-shell steps only)

C=C([SiH3])CS.CC([SiH3])CS
→ C[C@@H]([SiH3])CS[C@](C)([SiH3])CS: barrier 170 ± 3 kJ/mol; ΔE -87 ± 3 kJ/mol
→ C[C@@H]([SiH3])CSC[C@@H]([SiH3])CS: barrier 195 ± 3 kJ/mol; ΔE -84 ± 3 kJ/mol
→ C[C@@H](CS)[SiH2][C@@](C)([SiH3])CS: barrier 215 ± 3 kJ/mol; ΔE -122 ± 3 kJ/mol
→ C[C@@H](CS)[SiH2]C[C@@H]([SiH3])CS: barrier 228 ± 3 kJ/mol; ΔE -115 ± 3 kJ/mol
→ C[C@@H](CS)[SiH2][C@](C)([SiH3])CS: barrier 236 ± 3 kJ/mol; ΔE -121 ± 3 kJ/mol
CN/C=N\N.CO/N=C/CBr
→ CN[C@@H](N=N)[C@@H](CBr)NOC: barrier 163 ± 3 kJ/mol; ΔE -7 ± 3 kJ/mol
C#COC(=C)C
→ C#CC.C=C=O: barrier 182 ± 1 kJ/mol; ΔE -10 ± 1 kJ/mol
→ C=C=C.C=C=O: barrier 196 ± 1 kJ/mol; ΔE -4 ± 1 kJ/mol
→ C#CCC(C)=O: barrier 258 ± 1 kJ/mol; ΔE -117 ± 1 kJ/mol
C[C@@H]1CN[C@@H](O)CO1
→ CC(CN)OCC=O: barrier 178 ± 2 kJ/mol; ΔE 56 ± 2 kJ/mol
→ CC1CN=CCO1.O: barrier 222 ± 2 kJ/mol; ΔE 52 ± 2 kJ/mol
FC(F)(F)OC1=NNCC1
→ FC(F)(F)OC1=CC[NH2+][N-]1: barrier 246 ± 3 kJ/mol; ΔE 157 ± 3 kJ/mol
→ C=[NH+][N-]C(=C)OC(F)(F)F: barrier 263 ± 3 kJ/mol; ΔE 146 ± 3 kJ/mol
→ FC(F)(F)OC1=[NH+][N-]CC1: barrier 297 ± 3 kJ/mol; ΔE 117 ± 3 kJ/mol
→ O=C1CCNN1C(F)(F)F: barrier 310 ± 3 kJ/mol; ΔE -37 ± 3 kJ/mol
→ FC1=NNCC1.O=C(F)F: barrier 312 ± 3 kJ/mol; ΔE 45 ± 3 kJ/mol
→ C/C=C(\N=N)OC(F)(F)F: barrier 405 ± 3 kJ/mol; ΔE 81 ± 3 kJ/mol
→ FC(F)(F)OC1CCN=N1: barrier 456 ± 9 kJ/mol; ΔE 10 ± 3 kJ/mol
CCN(CO)SNO
→ CCNCO.ON=S: barrier 197 ± 2 kJ/mol; ΔE 89 ± 2 kJ/mol
→ C=O.CCNSNO: barrier 201 ± 2 kJ/mol; ΔE 103 ± 2 kJ/mol
→ C=C.OCNSNO: barrier 346 ± 2 kJ/mol; ΔE 103 ± 2 kJ/mol
O=C(O)CC1=NNCC1
→ C=C1CCNN1.O=C=O: barrier 116 ± 3 kJ/mol; ΔE 37 ± 3 kJ/mol
→ O=C(O)CC1=CC[NH2+][N-]1: barrier 250 ± 3 kJ/mol; ΔE 165 ± 3 kJ/mol
→ OC1(O)CC2=CCNN21: barrier 302 ± 3 kJ/mol; ΔE 190 ± 3 kJ/mol
→ CC1=NNCC1.O=C=O: barrier 319 ± 3 kJ/mol; ΔE -24 ± 3 kJ/mol
→ O.O=C=CC1=NNCC1: barrier 334 ± 3 kJ/mol; ΔE 143 ± 3 kJ/mol
NC1SN=C=C1F
→ N#C[C@@]1(F)S[C@H]1N: barrier 25 ± 9 kJ/mol; ΔE -280 ± 9 kJ/mol
→ N/C=C(/F)C#[N+][S-]: barrier 31 ± 9 kJ/mol; ΔE -192 ± 9 kJ/mol